Calculated reactions, lowest barriers found (gas phase, electronic energies; products apart; from a machine-learned potential, ±0.7 kcal/mol)

product, reaction energy, barrier (kcal/mol)

Reactions of CSN(OC(C)=O)C(=O)O
C/[S+]=N\C(=O)[O-].CC(=O)O	17.7	19.7  (loss of acetic acid)
CSNOC(C)=O.O=C=O	-6.6	44.5  (loss of carbon dioxide)
C=S.CC(=O)ON=C(O)O	28.8	47.9
C=C=O.CS[N+]([O-])=C(O)O	57.9	57.2  (loss of ketene)

---

Reactions of CC(C)(C)N(C(N)=O)C(=O)O
CC(C)(C)N1C(=O)OC1(N)O	18.9	35.0
CC(C)(C)N=C=O.NC(=O)O	8.8	45.1
CC(C)(C)N(C(=N)O)C(=O)O	14.9	48.4  ([1,3] hydrogen shift)
CC(C)(C)NC(=O)O.N=C=O	8.9	49.2  (loss of isocyanic acid)